Calculated relative energies of isomers, kcal/mol (gas phase, no zero-point energy; best shapes found; machine-learned potential)

C[C@]1(O)C[C@](Br)(CO)ON1  0.0
C[C@]1(O)C[C@](Br)(ON)CO1  2.7 ± 0.7
CC(=O)CC(Br)(CO)ON  3.7 ± 0.7
C/C(O)=C/C(Br)(CO)ON  12.4 ± 0.7

C=CC(P)(C=O)CS  0.0
P/C(=C/S)C1COC1  17.6 ± 0.6
P[C@@]1(CS)[C@H]2CO[C@H]21  32.2 ± 0.6

CC/C(C)=C(/C)C(=O)CF  0.0
CC/C(C)=C(\C)C(=O)CF  0.5 ± 0.7
CCC1(C)OC(CF)=C1C  17.7 ± 0.7

C=C1SC=NC1=S  0.0
C1=NC2=C(CS2)S1  7.1 ± 0.5
S=C1CC=NC1=S  8.8 ± 0.5
C=C1S[C]NC1=S  21.9 ± 0.5
[C-]#[N+]C(=S)C(=C)S  31.1 ± 0.5

CC[C@H]1[C@H](C)CB(CP)N1C  0.0
CC/C=C(\C)CB(CP)NC  11.9 ± 0.8
C=C(C)C(CC)B(CP)NC  15.9 ± 0.8
CC[C@H]1[C@H](C)[C@@H]1B(CP)NC  19.1 ± 0.8

BO[C@@]1(C)O[C@H](CO)O1  0.0
[BH3-]/[O+]=C(/C)OC(=O)CO  9.4 ± 0.6
[BH3-]/[O+]=C(/C)O/C(O)=C\O  28.5 ± 0.6
[BH3-]OC(=C)/[O+]=C(\O)CO  47.1 ± 0.6

C=C1CC(O)=C(CN)C(=O)O1  0.0
C=C1CC(=O)C(CN)C(=O)O1  3.3 ± 0.8
C=C1C=C(O)C(CN)C(=O)O1  3.7 ± 0.8
CC(=O)CC(=O)C(=C=O)CN  11.9 ± 0.8
C=C=CC(=O)C(CN)C(=O)O  22.1 ± 0.8
C#CCC(=O)C(CN)C(=O)O  27.0 ± 0.8
C=C1C[C@]2(O)NC[C@H]2C(=O)O1  32.1 ± 0.8

Cc1cccsc1=N  0.0
C=C1C=CCSC1=N  12.2 ± 0.6
CC(=C=N)/C=C\C=S  37.3 ± 0.6
C[C@]12C=C[C@@H]3S[C@@]31N2  56.3 ± 0.6
CC1=CC2C=[S+][C-]1N2  85.8 ± 2.1
CC1=C2NC(C=C1)S2  94.4 ± 0.6

C/C=C(\C#N)N=C=O  0.0
N#CC/C=C/N=C=O  0.4 ± 0.6
N=C1CC=C1N=C=O  20.1 ± 0.6
N=C=C/C=C/N=C=O  22.5 ± 0.6
N#CCC=C=NC=O  28.0 ± 0.6
C=CC(=C=N)N=C=O  29.7 ± 0.6
OC1=NC2=CCC2=N1  44.7 ± 0.6
N=C1C=CC12NC2=O  61.0 ± 0.6
N=C1CC2C(=O)N=C12  68.9 ± 0.6

C=C(O)C(C)OC=O  0.0
C=C1O[C@H](O)O[C@@H]1C  3.9 ± 0.3
C=C1O[C@H](O)O[C@H]1C  4.5 ± 0.3
C=C(OC=O)C(C)O  4.9 ± 0.3